Loss of water, calculated barrier and reaction energy (electronic energies, gas phase; products apart; closed-shell steps only; machine-learned potential)

(barrier, reaction energy; kcal/mol)
CCNSO>>C/C=[NH+]/[S-].O  64.2 ± 2.0  11.9 ± 0.4
O=C1CONC1(O)O>>O.O=C1CONC1=O  43.9 ± 0.6  7.1 ± 0.6
C=C(C)[C@@H](O)[C@H](C)Br>>C=C(C)/C=C(/C)Br.O  75.4 ± 0.6  12.7 ± 0.6
C/N=C(/CO)CS>>C=NC(=C)CS.O  90.2 ± 0.5  14.0 ± 0.5
OC1CNSN1>>C1=NSNC1.O  57.5 ± 0.4  6.3 ± 0.4
C/C(C(=O)O)=C(\F)COS>>CC(=C=O)/C(F)=C/OS.O  65.2 ± 0.7  38.8 ± 0.7